Addition: 25 computed examples (electronic energies, gas phase; relative to separate molecules; closed-shell steps only; from a machine-learned potential)

(reaction energy, barrier; kJ/mol)
BrC1=NOCN1.OC#CS → O=C=C(S)C1(Br)NCON1: -192 ± 3, 7 ± 3
NNC(=O)Br.S=C=CC(=S)Br → N[NH+](C(=O)Br)C(=S)/C=C(\[S-])Br: 10 ± 3, 45 ± 3
BC/C=C/O.C/C(O)=C(\O)S → BCC[C@H](O)[C@@](C)(O)C(O)=S: -158 ± 3, 50 ± 3
N[N+]1=C=C([O-])C1.OCC(O)CS → NN1CC(=O)[C@H]1[C@@H](S)[C@@H](O)CO: -229 ± 4, 81 ± 4
C=C(F)C1=NC1.CC1C=C(Cl)N1 → C[C@H]1[NH+]=C(Cl)[C@@H]1C/C(F)=C1\C[N-]1: 69 ± 9, 86 ± 4
C/C(S)=C\P.O=C1CC=C1Cl → C[C@](S)(C=P)[C@@H]1CC(=O)[C@H]1Cl: -96 ± 3, 110 ± 3
C1=C2OCC2O1.[SiH3]/C=C1\CN1 → C(/[SiH2][C@H]1O[C@H]2CO[C@H]21)=C1/CN1: -291 ± 3, 113 ± 4
C/C(S)=C\P.O=C1CC=C1Cl → C[C@](S)(C=P)[C@]1(O)CC=C1Cl: -41 ± 3, 119 ± 3
C=C/N=C(/C)Cl.O/C=C/[NH+]1[BH2-]C1 → C/C(Cl)=N/C(C)C(C=O)[NH+]1[BH2-]C1: -151 ± 4, 120 ± 4
C=C1CCPC1.C=CC1(Br)CO1 → C[C@H](CC1=CPCC1)[C@@]1(Br)CO1: -124 ± 4, 130 ± 4
C1=CC12C[SiH2]2.O=C(Br)C#CO → OC=C=C(Br)O[SiH]1CC12C=C2: -164 ± 3, 130 ± 3
C=C(Cl)CC=O.CC#CCN=N → C/C=C(\CN=N)C/C(Cl)=C/C=O: -171 ± 4, 132 ± 4
C[SiH2]/C=N/P.O=C/C=C/CF → C[SiH2]/C=N/PO/C=C\CCF: -128 ± 3, 143 ± 9
Cl/C=C\C1CN1.O/C=C/NS → O[C@H](/C=N\S)[C@@H](CCl)[C@@H]1CN1: -133 ± 3, 144 ± 3
C=C1SPS1.NNC(N)PO → NNC(N)P(O)CC1SPS1: -109 ± 3, 153 ± 3
C/C=N/CBr.NNC/C=C/F → CCN(CBr)C(F)/C=C\NN: -95 ± 3, 160 ± 3
C=CSN=O.CC(C)=NC=N → CC(SN=O)C(C)(C)N=C=N: -121 ± 3, 168 ± 3
C=C(Br)CNN.SC1=NC1Br → C[C@](Br)(CNN)[C@@]1(S)N=C1Br: -94 ± 3, 176 ± 3
C/N=C/C(=O)F.O=CC(F)Cl → CN(/C=C(\O)F)C(=O)C(F)Cl: -65 ± 3, 179 ± 9
C/C=C(\F)C=O.[C-]#[N+]NC=O → [C-]#[N+]NC(=O)C(C)/C(F)=C\O: -74 ± 3, 181 ± 3
CC#CCC=N.SC1=COCO1 → C/C(=C\CC=N)SC1=COCO1: -140 ± 4, 207 ± 4
C=CCONC.S=C1NCSS1 → CNOCC(C)N1CSSC1=S: -112 ± 4, 218 ± 4
CC1CS1.OCC#CC=S → C[C@H]1S[C@H]1C(=C=CS)CO: -108 ± 3, 226 ± 3
CCP1CCO1.S=C1CC=N1 → C[C@H]([C@H]1CC(S)=N1)P1CCO1: -81 ± 3, 282 ± 3
C=CC1COC1.CC(N)CNS → C[C@H](N)[C@H](CCC1COC1)NS: -98 ± 4, 387 ± 4